Ring closure (ring of 5): 10 computed examples (gas phase, electronic energies)

barrier, reaction energy in kcal/mol
CS(=O)CC=[N+]=[N-] | CS1(=O)=NN=CC1 | 29.6 ± 0.5 | 13.0 ± 0.5
CC(=O)C(C)=[N+]=[N-] | Cc1nnoc1C | 10.7 ± 0.5 | 3.6 ± 0.5
CC(=[N+]=[N-])c1ccc(N)cc1 | CC1=C2C=CC(N)=CC2N=N1 | 34.4 ± 0.8 | 16.1 ± 0.8
CC(=[N+]=[N-])[N+](=O)[O-] | CC1=[N+]=NON1[O-] | 14.2 ± 0.5 | 2.8 ± 0.5
CP(C)CC=[N+]=[N-] | CP1(C)=NN=CC1 | 19.5 ± 0.5 | -5.7 ± 0.5
C=CC(C)=[N+]=[N-] | CC1=CCN=N1 | 22.9 ± 0.5 | -14.3 ± 0.4
[N-]=[N+]=CCS | C1=NN=[SH]C1 | 29.2 ± 0.4 | 28.1 ± 0.3
C=CC=[N+]=[SiH-] | C1=CN=[SiH]C1 | 28.0 ± 0.4 | -6.4 ± 0.4
CC(=[N+]=[N-])C(=O)O | Cc1nnoc1O | 22.1 ± 0.5 | 20.9 ± 0.5
C=C(C)C(C)=[N+]=[N-] | CC1=C(C)N=NC1 | 24.2 ± 0.5 | -14.3 ± 0.5